Computed reactions and their energies (gas phase, electronic energies; products apart; closed-shell steps only)

reaction, reaction energy (eV)
[BH3-]OC=[SH+] >> [BH3-][OH+]C=S  +0.38 ± 0.01
[BH3-]OC=[SH+] >> B.O=C=S.[H][H]  +0.68 ± 0.01
C[C@H]1CN[C@H](S)NN1C >> CC(CNC=S)N(C)N  -0.05 ± 0.03
C[C@H]1CN[C@H](S)NN1C >> C[C@H]1CN[C@H]([S-])[NH2+]N1C  +0.75 ± 0.03
C[C@H]1CN[C@H](S)NN1C >> C[C@H]1C[NH2+][C@H]([S-])NN1C  +0.71 ± 0.03
C[C@H]1CN[C@H](S)NN1C >> C=CCNC(S)NNC  +0.85 ± 0.03
CC(C)=C(CN)N(C)C >> C=C(C)C(=C)N(C)C.N  +0.34 ± 0.03
CC(C)=C(CN)N(C)C >> C=C(N(C)C)C(C)(C)N  -0.13 ± 0.03
CPN(C)CC1(F)[BH2-][SH+]1 >> CPN(C)CC(F)BS  -1.15 ± 0.03
CPN(C)CC1(F)[BH2-][SH+]1 >> CPN(C)CC1(F)BS1.[H][H]  +0.68 ± 0.03
CPN(C)CC1(F)[BH2-][SH+]1 >> BSC(F)CN(C)PC  -0.73 ± 0.03
CPN(C)CC1(F)[BH2-][SH+]1 >> CPN(C)CC1=[S+][BH2-]1.F  +0.48 ± 0.03
CPN(C)CC1(F)[BH2-][SH+]1 >> C=P.CNCC1(F)[BH2-][SH+]1  +1.39 ± 0.03
CPN(C)CC1(F)[BH2-][SH+]1 >> CPN(C)CC(S)BF  -2.10 ± 0.03